[R]CC(=C)[O-] ([1,3] hydrogen shift): computed barriers for 51 substituents R (gas phase, electronic energies; closed-shell steps only; lowest routes found; ±0.4 kcal/mol)

R = chloromethyl: C=C([O-])CCCl → [CH-]=C(O)CCCl

barrier relative to R = H, reaction energy (kcal/mol)
methoxy: -0.4, +39.3
tert-butyl: -0.2, +41.2
methyl: 0.0, +40.8
H: 0.0, +40.8
isopropyl: +0.2, +41.3
aminomethyl: +0.2, +41.6
allyl: +0.5, +41.7
methylthio: +0.5, +41.7
acetoxy: +0.5, +40.1
trifluoromethyl: +0.6, +41.0
fluoromethyl: +0.7, +41.6
methoxymethyl: +0.7, +41.6
bromo: +0.7, +39.1
fluoro: +0.8, +42.4
chloromethyl: +0.8, +41.7
2-furyl: +0.9, +41.8
trimethylsilyl: +0.9, +42.9
cyclopropyl: +0.9, +40.8
ethyl: +0.9, +41.2
phenoxy: +0.9, +41.6
vinyl: +1.0, +41.8
4-methoxyphenyl: +1.0, +42.4
4-methylphenyl: +1.0, +42.2
2-thienyl: +1.1, +42.3
ethynyl: +1.3, +42.3
trifluoromethoxy: +1.3, +40.7
4-fluorophenyl: +1.3, +42.6
methoxycarbonyl: +1.3, +41.8
dimethylamino: +1.4, +41.4
chloro: +1.4, +40.2
acetyl: +1.5, +42.6
difluoromethyl: +1.5, +42.7
4-chlorophenyl: +1.5, +42.7
4-aminophenyl: +1.6, +42.5
2-oxopropyl: +1.6, +42.6
cyanomethyl: +1.6, +42.7
formyl: +1.7, +42.3
4-pyridyl: +1.8, +42.5
hydroxymethyl: +1.8, +41.9
4-(trifluoromethyl)phenyl: +1.8, +42.9
methylsulfonyl: +1.9, +42.7
4-cyanophenyl: +2.0, +42.9
carbamoyl: +2.1, +46.2
cyano: +2.4, +42.9
mercapto: +2.4, +43.6
benzyl: +2.8, +43.1
dimethylphosphino: +2.8, +43.6
acetamido: +3.2, +45.5
hydroxy: +3.6, +45.9
dihydroxyboryl: +4.7, +49.1
2-hydroxyethyl: +11.2, +52.2
(R = H: 61.3 kcal/mol)